Easiest reactions found, calculated (gas phase, no zero-point energy; products apart; closed-shell steps only)

From C=C[Si@@H](F)C[C@H](Br)COC
- Br.C=C[SiH](F)C/C=C/OC: ΔE +18.1 ± 0.7 kcal/mol, barrier 54.1 ± 0.7 kcal/mol
- C=C[SiH](F)CC(=C)Br.CO: ΔE +16.9 ± 0.7 kcal/mol, barrier 73.7 ± 0.7 kcal/mol
- CO[C@H]1[C@@H](C)[Si@@H](F)C[C@@H]1Br: ΔE -17.5 ± 0.7 kcal/mol, barrier 86.1 ± 0.8 kcal/mol
- CO[C@H]1CC[Si@@H](F)C[C@@H]1Br: ΔE -21.7 ± 0.7 kcal/mol, barrier 88.8 ± 0.7 kcal/mol
- C=C[Si@@H](F)OC[C@@H](Br)CC: ΔE -38.7 ± 0.7 kcal/mol, barrier 90.1 ± 0.7 kcal/mol
- COC[C@]1(Br)CC[Si@@H](F)C1: ΔE -19.9 ± 0.7 kcal/mol, barrier 95.0 ± 0.7 kcal/mol

---

From CCN(C)C#COCO
- C=O.CCN(C)C=C=O: ΔE -10.1 ± 0.7 kcal/mol, barrier 25.2 ± 0.6 kcal/mol
- CCN(C)C(=C=O)CO: ΔE -30.1 ± 0.6 kcal/mol, barrier 42.5 ± 2.1 kcal/mol
- C=C.CN=C=COCO: ΔE +7.9 ± 0.7 kcal/mol, barrier 46.8 ± 0.6 kcal/mol
- C=O.CCN(C)C#CO: ΔE +17.2 ± 0.6 kcal/mol, barrier 50.2 ± 0.6 kcal/mol

---

From CO[C@@H](F)S[C@@H]1CN1
- [CH2-]/[NH+]=C\SC(F)OC: ΔE +16.0 ± 0.6 kcal/mol, barrier 46.6 ± 0.6 kcal/mol
- C1=NC1.COC(F)S: ΔE +30.1 ± 0.6 kcal/mol, barrier 63.7 ± 0.6 kcal/mol
- C/N=C/SC(F)OC: ΔE -14.7 ± 0.6 kcal/mol, barrier 65.0 ± 0.6 kcal/mol

---

From C#C[C@@](C)(CC)C[C@H](C)N
- C=C1N[C@@H](C)C[C@]1(C)CC: ΔE -32.8 ± 0.7 kcal/mol, barrier 79.0 ± 0.7 kcal/mol

---

From CSC(=N)O[SiH3]
- CSC(=O)N[SiH3]: ΔE -8.5 ± 0.4 kcal/mol, barrier 10.2 ± 0.4 kcal/mol
- CSC#N.O[SiH3]: ΔE +13.0 ± 0.4 kcal/mol, barrier 64.4 ± 0.4 kcal/mol
- N=C1O[SiH2]CS1.[H][H]: ΔE +11.6 ± 0.4 kcal/mol, barrier 74.4 ± 0.4 kcal/mol
- CS[C]N[SiH2]O: ΔE +4.6 ± 0.4 kcal/mol, barrier 83.5 ± 0.4 kcal/mol

---

From CC1=CC/C1=C(\F)Cl
- C=CC(C)=C=C(F)Cl: ΔE +8.5 ± 0.6 kcal/mol, barrier 42.9 ± 0.6 kcal/mol
- C[C@@]12C=C[C@@H]1[C@@]2(F)Cl: ΔE +20.4 ± 0.6 kcal/mol, barrier 79.6 ± 2.1 kcal/mol
- CC1=CC=C1C(F)Cl: ΔE +32.1 ± 0.6 kcal/mol, barrier 85.6 ± 0.6 kcal/mol
- CC1=C2C[C@@]12[C@@H](F)Cl: ΔE +42.9 ± 0.6 kcal/mol, barrier 86.5 ± 0.7 kcal/mol
- CC1=CCC(F)=C1Cl: ΔE -27.0 ± 0.6 kcal/mol, barrier 95.8 ± 0.6 kcal/mol
- C=C=CC/C=C(\F)Cl: ΔE +9.2 ± 0.6 kcal/mol, barrier 106.9 ± 0.6 kcal/mol

---

From C/C=C(\F)C#CF
- CC=C=C=C(F)F: ΔE -7.0 ± 0.5 kcal/mol, barrier 62.9 ± 0.5 kcal/mol
- C=CC(F)=C=CF: ΔE -11.9 ± 0.5 kcal/mol, barrier 68.5 ± 0.5 kcal/mol
- F.FC#CC1=CC1: ΔE +44.7 ± 0.5 kcal/mol, barrier 102.9 ± 0.5 kcal/mol

---

From C=C/C(N)=N\C(C)C
- C/C=C(/N)N=C(C)C: ΔE -0.1 ± 0.6 kcal/mol, barrier 37.0 ± 0.6 kcal/mol
- C=CC(=N)NC(C)C: ΔE -1.9 ± 0.6 kcal/mol, barrier 44.3 ± 0.6 kcal/mol